Easiest reactions found, calculated (electronic energies, gas phase; reactants and products apart; from a machine-learned potential)

From C=C1OC1BN.COCC(F)=S
  COC[C@@]1(F)CC(=O)[C@H](BN)S1   barrier 76 ± 4 kJ/mol   reaction energy -301 ± 4 kJ/mol


From C=COCC(/C=N/C)NC
  C=C(/C=N/C)NC.CC=O   barrier 211 ± 3 kJ/mol   reaction energy -23 ± 3 kJ/mol
  C=COC/C=C/NC.C=N   barrier 259 ± 3 kJ/mol   reaction energy 88 ± 3 kJ/mol
  C=COC/C(=C\NC)NC   barrier 280 ± 3 kJ/mol   reaction energy 12 ± 3 kJ/mol
  C/N=C/C1COCCN1C   barrier 431 ± 3 kJ/mol   reaction energy -40 ± 3 kJ/mol


From C=C=C(N=C=C=S)NC
  C=C=C=NC.N#CC=S   barrier 147 ± 9 kJ/mol   reaction energy -12 ± 9 kJ/mol


From C#CC1=C(C)C(=O)CO1
  C=C=C1OCC(=O)C1=C   barrier 218 ± 2 kJ/mol   reaction energy 48 ± 2 kJ/mol
  C#CC(=O)/C(C)=C1\CO1   barrier 227 ± 2 kJ/mol   reaction energy 156 ± 2 kJ/mol
  C#Cc1occ(O)c1C   barrier 308 ± 2 kJ/mol   reaction energy 20 ± 2 kJ/mol
  C#C[C@@]12C[C@@H]1C(=O)CO2   barrier 337 ± 9 kJ/mol   reaction energy 98 ± 2 kJ/mol


From C=C=NSC.CC(=N)CPN
  C=C/N=S(/C)C(PN)C(C)=N   barrier 164 ± 9 kJ/mol   reaction energy 7 ± 3 kJ/mol
  CS/N=C/CN/C(C)=C\PN   barrier 189 ± 3 kJ/mol   reaction energy -98 ± 3 kJ/mol


From C=NC(S)(CN)CN
  C=[NH+]C([S-])(CN)CN   barrier 134 ± 2 kJ/mol   reaction energy 64 ± 2 kJ/mol
  C/N=C(\S)CN.C=N   barrier 206 ± 2 kJ/mol   reaction energy 71 ± 2 kJ/mol
  NCC1(S)CNCN1   barrier 207 ± 2 kJ/mol   reaction energy -35 ± 2 kJ/mol
  C/N=C(/CN)SCN   barrier 262 ± 9 kJ/mol   reaction energy -20 ± 2 kJ/mol
  C=NC(=S)CN.CN   barrier 298 ± 9 kJ/mol   reaction energy 81 ± 2 kJ/mol